Lowest calculated barriers found (electronic energies, gas phase; machine-learned potential)

# C=C(CC)C(=C)CO

| product | barrier (kJ/mol) | reaction energy (kJ/mol) |
|---|---|---|
| CCC1=C(CO)CC1 | 194 ± 1 | 31 ± 1 |
| C=C(CC)C(C)C=O | 283 ± 2 | -42 ± 1 |
| C=C1COC1(C)CC | 286 ± 1 | 30 ± 1 |
| C=C1COCC1CC | 309 ± 2 | -24 ± 1 |
| C=C(CO)C1(C)CC1 | 316 ± 8 | 33 ± 1 |


# CCc1c[nH]cn1

| product | barrier (kJ/mol) | reaction energy (kJ/mol) |
|---|---|---|
| CCC1=NCN=C1 | 209 ± 2 | 60 ± 2 |
| CCc1c[nH][c-][nH+]1 | 301 ± 2 | 111 ± 2 |
| C1N=C2CCC2N1 | 442 ± 2 | 194 ± 2 |